Isomers by computed energy, kcal/mol (electronic energies, gas phase; best shapes found; machine-learned potential, ±0.4 kcal/mol)

C#CCC(O)CC(C)=O < C#CCC(O)/C=C(/C)O < C[C@H]1C[C@H](O)C=C=CO1 < C[C@]1(O)C=C=C[C@@H](O)C1
0.0, 8.8, 21.5, 23.0